Lowest calculated barriers found (electronic energies, gas phase; reactants and products apart; closed-shell steps only)

reactant: CC1=CC1(O)O.ClC1=COPC1
product: C/C(=C/C(=O)O)[PH2]1CC(Cl)=CO1
barrier: 20.8 ± 0.8 kcal/mol
reaction energy: -46.5 ± 0.8 kcal/mol

reactant: CC1=CC1(O)O.ClC1=COPC1
product: C=C1[C@@H]([C@H]2OPC[C@@H]2Cl)C1(O)O
barrier: 36.7 ± 0.8 kcal/mol
reaction energy: -30.8 ± 0.8 kcal/mol

reactant: BO.O=S(=O)(Cl)CCCO
product: O=[SH](Cl)(CCCO)OBO
barrier: 31.7 ± 0.7 kcal/mol
reaction energy: -3.7 ± 0.7 kcal/mol

reactant: BO.O=S(=O)(Cl)CCCO
product: BOS(=O)(=O)CCCO.Cl
barrier: 46.9 ± 0.7 kcal/mol
reaction energy: -1.3 ± 0.7 kcal/mol

reactant: BO.O=S(=O)(Cl)CCCO
product: BOS(=O)(O)(Cl)CCCO
barrier: 51.0 ± 0.7 kcal/mol
reaction energy: 45.2 ± 0.7 kcal/mol

reactant: BO.O=S(=O)(Cl)CCCO
product: CCCS(=O)(=O)Cl.OBO
barrier: 54.6 ± 0.7 kcal/mol
reaction energy: -52.9 ± 0.7 kcal/mol

reactant: CC(=O)N(C)Cc1ccco1
product: CN1C=C2OC=C[C@@H]2[C@@]1(C)O
barrier: 67.3 ± 0.8 kcal/mol
reaction energy: 34.1 ± 0.8 kcal/mol

reactant: CC(=O)N(C)Cc1ccco1
product: CC(=O)N(C)C=C=C/C=C\O
barrier: 86.6 ± 0.8 kcal/mol
reaction energy: 32.6 ± 0.8 kcal/mol

reactant: CC(=O)N(C)Cc1ccco1
product: C=C=CC(=O)CN(C)C(C)=O
barrier: 90.1 ± 0.8 kcal/mol
reaction energy: 25.0 ± 0.8 kcal/mol

reactant: CC(=O)N(C)Cc1ccco1
product: CC(=O)N(C)/C=C1/C=CCO1
barrier: 92.6 ± 0.8 kcal/mol
reaction energy: 13.5 ± 0.8 kcal/mol

reactant: CC(=O)N(C)Cc1ccco1
product: C=NCc1ccco1.C[C]O
barrier: 103.1 ± 0.8 kcal/mol
reaction energy: 89.6 ± 0.8 kcal/mol

reactant: CC[C@@]1(BP)[C@@H](C)[C@@H]1Cl
product: CCC1=CC1C.PBCl
barrier: 34.9 ± 0.6 kcal/mol
reaction energy: 23.4 ± 0.6 kcal/mol

reactant: CC[C@@]1(BP)[C@@H](C)[C@@H]1Cl
product: CC/C(=B/P)C(Cl)CC
barrier: 39.6 ± 0.7 kcal/mol
reaction energy: 8.0 ± 0.6 kcal/mol

reactant: CC[C@@]1(BP)[C@@H](C)[C@@H]1Cl
product: CC/C(BP)=C/C(C)Cl
barrier: 44.1 ± 2.1 kcal/mol
reaction energy: -8.5 ± 0.6 kcal/mol

reactant: CC[C@@]1(BP)[C@@H](C)[C@@H]1Cl
product: B=P.CC[C@H]1[C@@H](C)[C@@H]1Cl
barrier: 54.0 ± 0.6 kcal/mol
reaction energy: 35.2 ± 0.6 kcal/mol

reactant: CC[C@@]1(BP)[C@@H](C)[C@@H]1Cl
product: CC/C(Cl)=C(\BP)CC
barrier: 60.5 ± 0.7 kcal/mol
reaction energy: -11.3 ± 0.6 kcal/mol

reactant: CC[C@@]1(BP)[C@@H](C)[C@@H]1Cl
product: CC(CCl)C1(BP)CC1
barrier: 72.4 ± 2.1 kcal/mol
reaction energy: -2.2 ± 0.6 kcal/mol

reactant: CBC.Cc1ccc(CS(=O)(=O)Cl)cc1
product: CB(C)OS(=O)Cc1ccc(C)cc1.Cl
barrier: 23.6 ± 1.1 kcal/mol
reaction energy: -40.5 ± 1.1 kcal/mol

reactant: CN(CC1CCC1)C(=O)CC(F)(F)F
product: C[NH+](CC1CCC1)/C([O-])=C/C(F)(F)F
barrier: 70.2 ± 1.0 kcal/mol
reaction energy: 32.2 ± 1.0 kcal/mol

reactant: CN(CC1CCC1)C(=O)CC(F)(F)F
product: CN(CC1CCC1)C(=O)C=C(F)F.F
barrier: 72.1 ± 1.0 kcal/mol
reaction energy: 30.5 ± 1.0 kcal/mol

reactant: CN(CC1CCC1)C(=O)CC(F)(F)F
product: C=C1CCC1.CNC(=O)CC(F)(F)F
barrier: 88.9 ± 1.0 kcal/mol
reaction energy: 18.0 ± 1.0 kcal/mol